Computed reactions, easiest found (electronic energies, gas phase; products apart; closed-shell steps only; ±0.7 kcal/mol)

reaction, reaction energy, barrier (kcal/mol)
OCCC1=C(O)CCOC1 -> C=C1COCCC1O.C=O | 28.1 | 55.0
OCCC1=C(O)CCOC1 -> C=C1COCCC1=O.CO | 20.9 | 69.8
OCCC1=C(O)CCOC1 -> CCOCC(=C=O)CCO | 16.2 | 92.0
OCCC1=C(O)CCOC1 -> C=O.CC1=C(O)CCOC1 | 21.9 | 95.6
CS[C@@]12PC[C@@H]1OCC2=O -> C=S.OC1=C2PCC2OC1 | 45.9 | 54.6
CS[C@@]12PC[C@@H]1OCC2=O -> CS.O=C1COC2CP=C12 | 34.1 | 60.0
CS[C@@]12PC[C@@H]1OCC2=O -> CSC1=PCC1OCC=O | 17.1 | 65.4
CS[C@@]12PC[C@@H]1OCC2=O -> CSC1(C(=O)CO)C=CP1 | 10.8 | 69.3
CS[C@@]12PC[C@@H]1OCC2=O -> COC1CP=C1SC.[C-]#[O+] | 16.4 | 78.6
CS[C@@]12PC[C@@H]1OCC2=O -> CS[C@@]12PC[C@@H]1OC=C2O | 8.2 | 82.7
C=C(/C(C)=C/[SiH2]C)C(N)CO -> C=C(CN)/C(C)=C/[SiH2]C.C=O | 20.9 | 93.3